Isomers by computed energy, kcal/mol (gas phase, no zero-point energy; best shapes found; ±0.6 kcal/mol)

CP(C)c1ccc(CN)o1 < CP(C)C(=O)/C=C\C=C\N < CP(C)C#CCC(=O)CN < CP(C)C1=CCC2(CN2)O1 < CP1#CC=CC(O)(CN)C1
0, 9, 27, 28, 65

---

COC(=O)Cc1ccccc1 < COC(=O)/C=C1\C=CC=CC1 < COC(=O)[C@@H]1[C@H]2C=CC=C[C@H]21 < COC(=O)[C@H]1[C@H]2C=CC=C[C@H]21
0, 28, 32, 38

---

CCc1ccc(C(C)(C)C)o1 < C/C=C1/C=CC(C(C)(C)C)O1 < CCC(=O)CC#CC(C)(C)C
0, 14, 30

---

CC/C=N/C=C(/O)CC < CC/C=N\C=C(\O)CC < C=N/C=C(/O)C(C)CC < C/C=C(O)\C=N/CCC
0, 3, 4, 9